Calculated relative energies of isomers, kcal/mol (gas phase, no zero-point energy; best shapes found; from a machine-learned potential, ±0.7 kcal/mol)

C/C=C/C(C#N)=C(\O)CO  0.0
C/C=C/C1=C(O)C(O)C1=N  21.6
C/C=C/[C@H]1C(=N)[C@H](O)C1=O  23.2
C/C=C/C(=C=N)/C(O)=C/O  29.0
C/C=C/C1(/C(O)=C/O)C=N1  45.9

---

CC(N)(NC=N)C(=N)C=O  0.0
C/C(N)=C(/C=O)NNC=N  18.8
C[C@]1(N)NC=N[C@]12CON2  44.2
C/C(N)=C1/NOC1NC=N  56.1
CC(N)(NC=N)C1=CON1  62.8
CC(N)(/N=C/N)C1=CON1  63.5
CC1(NC=N)[NH2+]N/C1=C\[O-]  75.6
C[C@](N)(NC=N)[C@@H]1[C]ON1  96.1
C[C@](N)(NC=N)[C@H]1[C]ON1  97.3

---

CC(=O)C1(OO)CCC=N1  0.0
C=C1O[C@H]2CC[C@]1(OO)N2  13.7
C=C(O)C1(OO)CC=CN1  15.6

---

N#CC1COC1=O  0.0
N#CC(=C=O)CO  13.3
N#CC1=C(O)OC1  23.2

---

C/C(S)=C1/CC(C)(F)C1=S  0.0
C=C1/C(=C(\C)F)SC1(C)S  3.9
C[C@]1(F)CC2=C1S[C@]2(C)S  37.4

---

C[C@H]1C(=O)[C@H](N)C[C@@H]1Br  0.0
CC1=C(O)[C@H](N)C[C@@H]1Br  4.3
C[C@@H]1[C@@H](Br)CC(=N)[C@H]1O  5.8
C/C=C(/O)C(N)/C=C/Br  30.8

---

C=C1CCN=CC1=S  0.0
C1=NC=C2SCC2C1  4.9
C1=NCCC2=C1SC2  8.5
C1=C2CSC2=CNC1  12.0
C1=N[C@H]2[C@@H]3SC[C@]23C1  16.0
C=N/C=C1/SCC1=C  21.1
C1=[NH+][CH-]C2=C(C1)CS2  31.3

---

NC(=O)C(=O)C1CCCCO1  0.0
C=CCCC(O)C(=O)C(N)=O  10.8
N=C(O)C(=O)C1CCCCO1  14.0
N=C1O[C@]1(O)[C@@H]1CCCCO1  39.5

---

CSCOCCC(N)=O  0.0
COCOCCC(N)=S  15.3
COC1(N)CCOCS1  17.5
CCOCSC(=N)OC  21.9
COC(=N)CCOCS  22.0
COC1([NH3+])[CH-]COCS1  87.6

---

CC/N=C1/CO[C@H](C)[C@@H]1C  0.0
CCNC1=CO[C@H](C)[C@@H]1C  3.4
CCN/C(C=O)=C(\C)CC  4.2
CCN[C@]1(C=O)[C@@H](C)[C@H]1C  13.7
CCN=C=COC(C)CC  30.6